Substituent effects on [R]COP(=O)(O)OP(=O)(O)O ([1,5] hydrogen shift), calculated (electronic energies, gas phase; lowest routes found; machine-learned potential, ±1 kcal/mol)

R = cyclobutyl: O=P(O)(O)OP(=O)(O)OCC1CCC1 → O=P([O-])(O)O[P+](O)(O)OCC1CCC1

barrier, reaction energy (kcal/mol)
2-hydroxyethyl: 10.3, 9.5
trimethylsilyl: 10.0, 9.1
cyclobutyl: 12.3, 11.7
phenyl: 10.2, 9.4
acetamido: 14.0, 13.3
methoxymethyl: 10.6, 9.8
tert-butyl: 11.8, 9.2
2-furyl: 10.2, 9.3